Calculated reactions, lowest barriers found (gas phase, no zero-point energy; products apart; closed-shell steps only)

Reactions of C/C=C(\O)CCOC
- CCC(=O)CCOC: barrier 62.9 ± 0.3 kcal/mol; ΔE -11.4 ± 0.3 kcal/mol
- CC=C=CCOC.O: barrier 84.7 ± 0.3 kcal/mol; ΔE 29.2 ± 0.3 kcal/mol
- CC=C=O.CCOC: barrier 92.2 ± 0.3 kcal/mol; ΔE 18.0 ± 0.3 kcal/mol
- C/C=C1/CCOC1.O: barrier 101.5 ± 0.3 kcal/mol; ΔE -1.2 ± 0.3 kcal/mol
- CC#CCCOC.O: barrier 107.4 ± 0.3 kcal/mol; ΔE 26.3 ± 0.3 kcal/mol

* * *

Reactions of C=C=NCON=C
- C=NC(=C)CN=O: barrier 40.2 ± 0.5 kcal/mol; ΔE 2.8 ± 0.5 kcal/mol
- C=NOCCC#N: barrier 51.6 ± 0.5 kcal/mol; ΔE -28.8 ± 0.5 kcal/mol
- C#N.C=C=NCO: barrier 56.4 ± 0.5 kcal/mol; ΔE -24.1 ± 0.5 kcal/mol
- C#CN1CNOC1: barrier 59.5 ± 0.6 kcal/mol; ΔE 15.5 ± 0.5 kcal/mol

* * *

Reactions of C/C(=C\S)CC(C)C
- CC(C)CC(C)C=S: barrier 49.1 ± 0.6 kcal/mol; ΔE 0.8 ± 0.6 kcal/mol
- C=C(C)CS.C=CC: barrier 61.5 ± 0.6 kcal/mol; ΔE 25.8 ± 0.6 kcal/mol

* * *

Reactions of CO[C@H](C)[C@H]1COCO1
- C/C=C1\COCO1.CO: barrier 75.4 ± 0.4 kcal/mol; ΔE 14.3 ± 0.4 kcal/mol
- CO[C@H]1COCO[C@H]1C: barrier 78.9 ± 0.4 kcal/mol; ΔE -2.8 ± 0.4 kcal/mol
- COC(C)/C=C/OCO: barrier 80.2 ± 0.4 kcal/mol; ΔE 8.1 ± 0.4 kcal/mol
- C=O.COC(C)C(C)=O: barrier 82.2 ± 0.4 kcal/mol; ΔE 7.8 ± 0.4 kcal/mol
- COC(C)CCOC=O: barrier 86.3 ± 2.0 kcal/mol; ΔE -18.4 ± 0.4 kcal/mol
- CO[C@H]1OCOC[C@@H]1C: barrier 90.9 ± 0.4 kcal/mol; ΔE -10.1 ± 0.4 kcal/mol